Computed reactions, easiest found (gas phase, electronic energies; products apart; closed-shell steps only; machine-learned potential)

{
  "reactant": "COCN1C=C(OC)O1",
  "reactions_kcal_mol": [
    {
      "product": "COC/N=C/C(=O)OC",
      "barrier": 15,
      "reaction_energy": -74,
      "error": 1,
      "type": "ring opening"
    },
    {
      "product": "COC/N=C\\C(=O)OC",
      "barrier": 19,
      "reaction_energy": -73,
      "error": 2,
      "type": "ring opening"
    }
  ]
}

{
  "reactant": "CSC(C)CCCO",
  "reactions_kcal_mol": [
    {
      "product": "C=CCC(C)SC.O",
      "barrier": 72,
      "reaction_energy": 11,
      "error": 1,
      "type": "loss of water"
    },
    {
      "product": "C=O.CCC(C)SC",
      "barrier": 92,
      "reaction_energy": 18,
      "error": 1,
      "type": "loss of formaldehyde"
    }
  ]
}

{
  "reactant": "C=CC1CCN1",
  "reactions_kcal_mol": [
    {
      "product": "C1=CNCCC1",
      "barrier": 53,
      "reaction_energy": -28,
      "error": 2,
      "type": "[1,3] shift of a group"
    },
    {
      "product": "C=CC=C.C=N",
      "barrier": 61,
      "reaction_energy": 11,
      "error": 2,
      "type": "retro-[2+2] cycloaddition"
    },
    {
      "product": "C[C@H]1[C@H]2CCN12",
      "barrier": 90,
      "reaction_energy": 10,
      "error": 1
    }
  ]
}

{
  "reactant": "C[C@]1(N)OC[C@@H]1CN=N",
  "reactions_kcal_mol": [
    {
      "product": "C/C(N)=C\\CN=N.C=O",
      "barrier": 47,
      "reaction_energy": 16,
      "error": 1,
      "type": "retro-[2+2] cycloaddition"
    },
    {
      "product": "C=CC(C)(N)OC.N#N",
      "barrier": 52,
      "reaction_energy": -46,
      "error": 1,
      "type": "loss of nitrogen"
    },
    {
      "product": "CC(=N)C(CO)CN=N",
      "barrier": 55,
      "reaction_energy": -6,
      "error": 1
    },
    {
      "product": "C=CCN=N.CC(N)=O",
      "barrier": 58,
      "reaction_energy": -6,
      "error": 1,
      "type": "retro-[2+2] cycloaddition"
    }
  ]
}